Isomers by computed energy, kJ/mol (gas phase, electronic energies; best shapes found; machine-learned potential, ±3 kJ/mol)

N#CC(O)Cc1ccco1  0
N=C1c2ccoc2CC1O  2
N#C[C@H]1C[C@@H]2OC=C[C@@H]2O1  30
N#C[C@H]1C[C@@]2(CC=CO2)O1  84
N#C[C@]1(O)C[C@]12C=CCO2  124
N#C[C@H]1C[C@H]2OC=C[C@@H]2O1  135
C=C1OC=CC1N=C=CO  227